Loss of water: 15 computed examples (gas phase, electronic energies; products apart; closed-shell steps only)

(reaction energy, barrier; kJ/mol)
CSCC(C)(O)CBr | CS/C=C(\C)CBr.O | 56 ± 2 | 299 ± 2
Nc1ccc(C(Br)CO)cc1 | C=C(Br)c1ccc(N)cc1.O | 54 ± 3 | 315 ± 3
C=C1NCC[C@H]1C[C@@H](O)S | C=C1NCCC1CC=S.O | 57 ± 3 | 185 ± 3
CCC(O)(NC)SC | CC/C(=N\C)SC.O | 29 ± 2 | 223 ± 2
OCC(Br)CO | C=C(Br)CO.O | 62 ± 2 | 303 ± 2
CN(O)C1(C)CC1 | C=NC1(C)CC1.O | -82 ± 2 | 239 ± 2
OCC(Cl)Br | C=C(Cl)Br.O | 65 ± 1 | 313 ± 1
NC(Br)CO | C=C(N)Br.O | 69 ± 1 | 327 ± 1
C[Si](C)(N)CCO | C=C[Si](C)(C)N.O | 54 ± 2 | 274 ± 2
COC(N)(O)P(C)C | COC(=N)P(C)C.O | 20 ± 2 | 193 ± 2
CNCC(C)(O)CCl | C=C(CCl)CNC.O | 77 ± 2 | 319 ± 2
C[C@]12ON[C@@H](O)[C@H]1O2 | C[C@]12ON=C[C@H]1O2.O | 9 ± 2 | 228 ± 2
C=N[C@H](CC)[C@@H](N)O | C=NC(C=N)CC.O | 66 ± 2 | 250 ± 2
NC/N=C/CCO | C=C/C=N/CN.O | 41 ± 2 | 278 ± 2
Cc1ccc(C(Br)CO)cc1 | C=C(Br)c1ccc(C)cc1.O | 54 ± 3 | 311 ± 3